Calculated reactions, lowest barriers found (gas phase, no zero-point energy; products apart; closed-shell steps only; from a machine-learned potential)

product, barrier, reaction energy (kJ/mol)

C[C@@H]1CO[C@@H](S)C1=N
CC(CO)C(=N)C=S	157 ± 2	+39 ± 2
C[C@@H]1CO[C@H]2S[C@@]12N	226 ± 2	-1 ± 2
C=C(C)C(=N)C(O)S	321 ± 2	+21 ± 2
CC1=C(N)C(S)OC1	332 ± 2	-5 ± 2  ([1,3] hydrogen shift)
C=CCOC(S)C=N	358 ± 9	+106 ± 2
CC(C#N)COCS	394 ± 2	+7 ± 2

CC(N)(CN)/C(Br)=C/S
C/C(N)=C(/Br)CS.C=N	225 ± 3	+82 ± 3
CC(=C\N)/C(Br)=C/S.N	306 ± 3	+42 ± 3  (loss of ammonia)
C=N.CC(N)/C(Br)=C/S	422 ± 3	+100 ± 3

C[C@@]12CN(C(=N)[SiH3])[C@]1(N)O2
CC1(C/N=C(/N)[SiH3])OC1=N	157 ± 3	-36 ± 3
C=C1CN(C(=N)[SiH3])C1(N)O	242 ± 3	-53 ± 3

C[C@@H](N)[C@@H]1CN=C1C#CN
C=N/C(C#CN)=C/C(C)N	151 ± 3	-13 ± 3  (ring opening)
C[C@@H](N)[C@@H]1CN=C1C=C=N	309 ± 3	-62 ± 3

C=C(C)C1=C(SCC)OCO1
CCSC(=O)C1=C(C)CCO1	222 ± 9	-106 ± 3  ([1,5] shift of a group)
C=C(C)[C-]1[O+]=COC1SCC	291 ± 3	+169 ± 9  (hydrogen shift)
C=C(C)C1=C(C)OCO1.C=S	432 ± 9	+107 ± 3

CC[C@@H]1CNC[C@@H]1CN
C=C1CNCC1CC.N	308 ± 3	+49 ± 3  (loss of ammonia)
C=N.CCC1CCNC1	444 ± 3	+88 ± 3
C=NCC(CC)CCN	459 ± 3	+48 ± 3